[3,3] sigmatropic shift, calculated (electronic energies, gas phase; from a machine-learned potential)

barrier in kcal/mol
C=C[C@@H](C)OC#C[C@H](C)O → C/C=C/CC(=C=O)C(C)O: 16.4 ± 0.4
C=CCC([O-])C#CC → C=CCC(C)=C=C[O-]: 18.5 ± 0.3
C#CC([O-])CC=C → C=CCC=C=C[O-]: 20.4 ± 0.4
C=NCSC(=C)OC → C=NCCC(=S)OC: 24.9 ± 0.6
C=CCC([O-])C=O → C=CCO/C=C/[O-]: 27.5 ± 0.3
C=C(CC)N(CC)N=C=O → CC/N=C(/CC)COC#N: 32.1 ± 0.7
C#CC/C(=C/C)N=C → C=C=CCN=C=CC: 35.5 ± 0.6
C#CC(C)C(C)(C)C=C → CC=C=CCC=C(C)C: 36.9 ± 0.4
ClC1=C(Br)[C@@H]2C[C@H]1C=CN2 → N=C[C@@H]1[C@@H]2CC=C(Br)[C@]12Cl: 38.2 ± 0.7
C=CSC/N=N\S/N=N/C → C=NN(CC=S)S/N=N/C: 39.6 ± 0.8
C=CC(C)(C)C/C=C/C → C=CC(C)CC=C(C)C: 45.3 ± 0.4
N#CC[C@@]12C(F)=C1[C@H]2C=O → C=C=N[C@]12C(F)=C1[C@@H]2C=O: 45.8 ± 0.7